[R]CC=C=O with cyanomethanide (hydrogen transfer between molecules): calculated barriers for 6 substituents R (gas phase, electronic energies; relative to the pair in contact; products in contact; lowest routes found; ±0.6 kcal/mol)

R = vinyl: C=CCC=C=O.[CH2-]C#N → C=CCC#C[O-].CC#N

| R | barrier (kcal/mol) | reaction energy (kcal/mol) |
|---|---|---|
| H | 2.9 | -11.7 |
| 4-chlorophenyl | 4.1 | -13.2 |
| hydroxy | 7.3 | -7.4 |
| vinyl | 1.9 | -13.8 |
| methoxy | 0.7 | -16.4 |
| trimethylsilyl | 3.1 | -11.7 |